Calculated reactions (gas phase, no zero-point energy; relative to separate molecules; closed-shell steps only)

# C=C[C@H](C)[C@@H](C)[C@@H](C)F

| product | barrier (eV) |
|---|---|
| C/C=C(/C)F.C/C=C/C | 2.63 ± 0.03 |
| C/C=C\C.C=CC(C)F | 2.72 ± 0.03 |
| C[C@@H]1[C@@H](C)CCC[C@H]1F | 4.40 ± 0.03 |

* * *

# CC(C)(N)[C@]1(S)CC[C@@H](S)C1

| product | barrier (eV) |
|---|---|
| CC(C)N.S=C1CCC(S)C1 | 3.07 ± 0.04 |

* * *

# CC[C@H](NO)[C@@H](C)O

| product | barrier (eV) |
|---|---|
| CCC(=N)C(C)O.O | 2.61 ± 0.02 |
| C=CC(CC)NO.O | 3.11 ± 0.02 |
| C/C=C(/CC)NO.O | 3.21 ± 0.02 |
| CC[C@H](O)N[C@@H](C)O | 3.46 ± 0.02 |
| CCN[C@H](O)[C@@H](C)O | 3.81 ± 0.03 |
| C.CCC(C=O)NO | 4.04 ± 0.09 |
| CC(O)C=N.CCO | 4.10 ± 0.03 |

* * *

# C=C(C)CC#N.[CH2-][S+](C)C

| product | barrier (eV) |
|---|---|
| C[C-](CC#N)CC[S+](C)C | 1.22 ± 0.03 |

* * *

# CSC(C)(N)SC

| product | barrier (eV) |
|---|---|
| CS.CSC(C)=N | 1.88 ± 0.02 |
| C=C(N)SC.CS | 2.05 ± 0.02 |
| C=C(SC)SC.N | 3.13 ± 0.02 |
| C[NH2+]C(C)([S-])SC | 3.15 ± 0.02 |

* * *

# C=C=C=NC1(C)CC1

| product | barrier (eV) |
|---|---|
| C=C=C/N=C(/C)C=C | 1.93 ± 0.09 |
| CC1=NC#CCCC1 | 2.23 ± 0.09 |
| C=C(C)CC(=C)C#N | 2.26 ± 0.02 |